Isomers by computed energy, kcal/mol (gas phase, no zero-point energy; best shapes found; ±0.6 kcal/mol)

CCc1cc(CO)n[nH]1  0
CCc1cc(CO)[nH]n1  0
CCC1C=C(CO)N=N1  28
CCC1=CC2(CO2)NN1  45
CCC1=[NH+][N-]C2(CO2)C1  59

c1ccc(Cc2cc[nH]n2)cc1  0
C1=CC2C(=CC1)Cc1n[nH]cc12  27
C1=CC2C=C(C1)Cc1n[nH]cc12  66

CC(=O)N(CF)C(=S)Cl  0
C=C(O)N(CF)C(=S)Cl  17
CC(=O)N([C]SCl)CF  17

C=Cc1cc(COC)[nH]n1  0
C=Cc1cc(COC)n[nH]1  0
C=CC1C=C(COC)N=N1  32

C=C1C=C(OC)SCC1  0
C=CC(=C)CC(=S)OC  8
C=CC(=C)/C=C(\S)OC  22
C=C1C[CH-][S+]=C(OC)C1  45
C=C1CC[S+]2[C-]1C2OC  61

C[C@H]1C=C1[Si@@H](C)F  0
C[C@H]1C=C(F)[Si@@H]1C  23
C/C=C/C(F)=[SiH]/C  47

C=C(CC)C(=S)C=O  0
C=C(CC)[C-]1C2O[S+]12  26
CCC1=C2SOC2C1  64

CC(CF)CC#N  0
CC(C)C(F)C#N  3
C[C@H]1CC(=N)[C@H]1F  22
C[C@H]1C=C(N)[C@H]1F  25

C/C=C/c1cc(C(C)=O)[nH]n1  0
C=CCc1cc(C(C)=O)[nH]n1  5
C=CCC1=C/C(=C(\C)O)N=N1  28
C=C/C=C1/C/C(=C(/C)[O-])[NH+]=N1  41

O=C1CN2CCOC2N1  0
OC1=CN2CCOC2N1  28
N=COCC/N=C\C=O  37
NC1OCCN1C=C=O  38
N=CN(C=C=O)CCO  39
C=COC(N)/N=C/C=O  41
N=COCCNC=C=O  44